Calculated relative energies of isomers, kcal/mol (gas phase, electronic energies; best shapes found; machine-learned potential)

| isomer | energy |
|---|---|
| CC1CC(=S)N1N=S | 0 |
| CC1CC(SN=S)=N1 | 7 ± 2 |
| C=CCC(=S)/N=N/S | 9 ± 1 |
| C=CC/C(S)=N/N=S | 11 ± 2 |
| CC(C=C=S)/N=N\S | 12 ± 2 |
| CC1C=C([S-])/[N+]1=N\S | 22 ± 1 |

| isomer | energy |
|---|---|
| CC(N)/C=C\CN | 0 |
| C[C@H]1N[C@@H]1CCN | 6 ± 1 |
| C[C@H](N)C[C@@H]1CN1 | 8 ± 1 |
| CC(N)/C=[C-]\C[NH3+] | 70 ± 1 |